Computed barriers and reaction energies (gas phase, electronic energies; relative to separate molecules; closed-shell steps only; ±4 kJ/mol)

O=C(O)CC1CC[CH:1]=[CH:2]1.c1cc[nH:3]c1>>O=C(O)C[C@@H]1CC[C@H:1]([n:3]2cccc2)[CH2:2]1
broken N3–H4; formed C1–N3, C2–H4
Ea = 263 kJ/mol; ΔE -81 kJ/mol